Lowest calculated barriers found (electronic energies, gas phase; reactants and products apart; closed-shell steps only; from a machine-learned potential)

Reactant: C=NC(=S)C=N.C[C@H]1S[C@@H]1O
Product: C[C@H]1S[C@@H]1OC/N=C(\S)C=N
Reaction energy: -15.8 ± 0.8 kcal/mol
Barrier: 10.7 ± 0.8 kcal/mol

Reactant: C=NC(=S)C=N.C[C@H]1S[C@@H]1O
Product: C=N[C@@](S)(C=N)O[C@H]1S[C@@H]1C
Reaction energy: -7.6 ± 0.8 kcal/mol
Barrier: 36.0 ± 0.8 kcal/mol

Reactant: C=NC(=S)C=N.C[C@H]1S[C@@H]1O
Product: N=C/C(S)=N/CC[C@H]1S[C@@H]1O
Reaction energy: -27.7 ± 0.8 kcal/mol
Barrier: 41.4 ± 0.8 kcal/mol

Reactant: ClCn1cccc1
Product: C=[N+]1[CH-]C=CC1Cl
Reaction energy: +47.6 ± 0.5 kcal/mol
Barrier: 56.9 ± 2.1 kcal/mol

Reactant: ClCn1cccc1
Product: ClCC1C=CC=N1
Reaction energy: +8.9 ± 0.5 kcal/mol
Barrier: 62.1 ± 0.5 kcal/mol

Reactant: ClCn1cccc1
Product: Cl/C=[N+]1\[CH-]C=CC1
Reaction energy: +46.5 ± 0.5 kcal/mol
Barrier: 99.2 ± 2.1 kcal/mol

Reactant: CC1=NC(C)CCS1
Product: C/C=N/C(C)=S.C=C
Reaction energy: +41.6 ± 0.6 kcal/mol
Barrier: 53.9 ± 0.6 kcal/mol

Reactant: CC1=NC(C)CCS1
Product: C/C=N\C(C)=S.C=C
Reaction energy: +43.0 ± 0.6 kcal/mol
Barrier: 59.0 ± 0.6 kcal/mol

Reactant: CC1=NC(C)CCS1
Product: C=C1NC(C)CCS1
Reaction energy: +10.8 ± 0.6 kcal/mol
Barrier: 65.8 ± 0.6 kcal/mol

Reactant: CC1=NC(C)CCS1
Product: C=CCCSC(C)=N
Reaction energy: +18.9 ± 0.6 kcal/mol
Barrier: 70.1 ± 0.6 kcal/mol

Reactant: CC1=NC(C)CCS1
Product: C/C=N/C(C)CC=S
Reaction energy: +24.3 ± 0.6 kcal/mol
Barrier: 70.2 ± 0.6 kcal/mol

Reactant: CC1=NC(C)CCS1
Product: C=CC(C)/N=C(/C)S
Reaction energy: +21.9 ± 0.6 kcal/mol
Barrier: 79.2 ± 2.1 kcal/mol

Reactant: CC1=NC(C)CCS1
Product: C=CC(C)NC(C)=S
Reaction energy: +11.6 ± 0.6 kcal/mol
Barrier: 86.4 ± 0.6 kcal/mol

Reactant: CC1=NC(C)CCS1
Product: C=CSC(C)/N=C/C
Reaction energy: +27.4 ± 0.6 kcal/mol
Barrier: 87.3 ± 0.6 kcal/mol

Reactant: C=NSCN=S.NC#CN=S
Product: NC1=C=[N+]([S-])CN1SCN=S
Reaction energy: -35.2 ± 2.2 kcal/mol
Barrier: 12.3 ± 2.1 kcal/mol

Reactant: CC(O)(O)c1ccc(C#N)cc1
Product: CC(=O)c1ccc(C#N)cc1.O
Reaction energy: +6.8 ± 0.8 kcal/mol
Barrier: 45.2 ± 0.8 kcal/mol

Reactant: CC(O)(O)c1ccc(C#N)cc1
Product: CC(=O)O.N#Cc1ccccc1
Reaction energy: -0.8 ± 0.8 kcal/mol
Barrier: 78.2 ± 0.8 kcal/mol

Reactant: CC(O)(O)c1ccc(C#N)cc1
Product: C.N#Cc1ccc(C(=O)O)cc1
Reaction energy: -4.0 ± 0.8 kcal/mol
Barrier: 80.8 ± 0.8 kcal/mol

Reactant: CC(C)CC(O)(O)CCl
Product: CC(C)CC(=O)CCl.O
Reaction energy: +9.1 ± 0.6 kcal/mol
Barrier: 48.5 ± 0.6 kcal/mol

Reactant: CC(C)CC(O)(O)CCl
Product: CC(C)CC(=O)CO.Cl
Reaction energy: +11.2 ± 0.6 kcal/mol
Barrier: 56.4 ± 0.6 kcal/mol

Reactant: CC(C)CC(O)(O)CCl
Product: CC(C)C/C(O)=C/Cl.O
Reaction energy: +14.7 ± 0.6 kcal/mol
Barrier: 66.2 ± 0.6 kcal/mol

Reactant: CC(C)CC(O)(O)CCl
Product: CC(C)/C=C(/O)CCl.O
Reaction energy: +19.5 ± 0.6 kcal/mol
Barrier: 71.0 ± 0.6 kcal/mol

Reactant: CC(C)CC(O)(O)CCl
Product: CC(C)CC(=O)O.CCl
Reaction energy: -2.1 ± 0.6 kcal/mol
Barrier: 77.3 ± 0.6 kcal/mol

Reactant: CC(C)CC(O)(O)CCl
Product: CC(C)C.O=C(O)CCl
Reaction energy: +2.4 ± 0.6 kcal/mol
Barrier: 84.2 ± 0.6 kcal/mol

Reactant: NNC(=O)/C(F)=C(\O)Cl
Product: NN/C(O)=C(\F)C(=O)Cl
Reaction energy: +2.1 ± 0.6 kcal/mol
Barrier: 4.7 ± 0.6 kcal/mol

Reactant: NNC(=O)/C(F)=C(\O)Cl
Product: Cl.NNC(=O)C(F)=C=O
Reaction energy: +30.0 ± 0.6 kcal/mol
Barrier: 64.5 ± 0.7 kcal/mol

Reactant: NNC(=O)/C(F)=C(\O)Cl
Product: NN=C=O.O/C(Cl)=C/F
Reaction energy: +38.9 ± 0.6 kcal/mol
Barrier: 81.8 ± 0.6 kcal/mol

Reactant: CCON1CC1(C)C
Product: C=[N+](OCC)[C-](C)C
Reaction energy: +25.7 ± 0.6 kcal/mol
Barrier: 45.3 ± 0.6 kcal/mol

Reactant: CCON1CC1(C)C
Product: CCOC1(C)CN1C
Reaction energy: -23.4 ± 0.6 kcal/mol
Barrier: 98.4 ± 0.6 kcal/mol

Reactant: CCON1CC1(C)C
Product: CC1=NC1.CCOC
Reaction energy: +2.4 ± 0.6 kcal/mol
Barrier: 99.7 ± 0.6 kcal/mol

Reactant: C#CCC(O)(O)C(F)F
Product: C=C=C.O=C(O)C(F)F
Reaction energy: +8.3 ± 0.6 kcal/mol
Barrier: 44.0 ± 0.6 kcal/mol

Reactant: C#CCC(O)(O)C(F)F
Product: C#CCC(=O)C(F)F.O
Reaction energy: +15.4 ± 0.6 kcal/mol
Barrier: 49.9 ± 0.6 kcal/mol

Reactant: C#CCC(O)(O)C(F)F
Product: C#C/C=C(\O)C(F)F.O
Reaction energy: +15.8 ± 0.6 kcal/mol
Barrier: 67.0 ± 0.6 kcal/mol

Reactant: C#CCC(O)(O)C(F)F
Product: O/C=C1/CC1(O)C(F)F
Reaction energy: +10.9 ± 0.6 kcal/mol
Barrier: 76.5 ± 0.7 kcal/mol

Reactant: C#CCC(O)(O)C(F)F
Product: C=C=C.OC(O)=C(F)F
Reaction energy: +41.7 ± 0.6 kcal/mol
Barrier: 82.1 ± 0.6 kcal/mol

Reactant: C#CCC(O)(O)C(F)F
Product: C#CC.O=C(O)C(F)F
Reaction energy: +6.9 ± 0.6 kcal/mol
Barrier: 84.8 ± 0.6 kcal/mol

Reactant: CSC#CCC(C)O
Product: C=C=CSC.CC=O
Reaction energy: +16.4 ± 0.6 kcal/mol
Barrier: 47.0 ± 0.6 kcal/mol

Reactant: CSC#CCC(C)O
Product: C=C=CSC.C=CO
Reaction energy: +25.6 ± 0.6 kcal/mol
Barrier: 63.3 ± 0.6 kcal/mol

Reactant: CSC#CCC(C)O
Product: CC(=C=S)CC(C)O
Reaction energy: -12.0 ± 0.6 kcal/mol
Barrier: 66.0 ± 2.1 kcal/mol

Reactant: CSC#CCC(C)O
Product: C=CCC#CSC.O
Reaction energy: +17.3 ± 0.6 kcal/mol
Barrier: 73.0 ± 0.6 kcal/mol

Reactant: CSC#CCC(C)O
Product: CS/C=C1\CC(C)O1
Reaction energy: -6.8 ± 0.6 kcal/mol
Barrier: 75.6 ± 0.6 kcal/mol

Reactant: CSC#CCC(C)O
Product: CC#CSC.CC=O
Reaction energy: +14.9 ± 0.6 kcal/mol
Barrier: 90.3 ± 0.6 kcal/mol

Reactant: CC(=O)[C@H](C)[C@H](N)CCF
Product: C/C=C(/C)O.N=CCCF
Reaction energy: +28.4 ± 0.7 kcal/mol
Barrier: 44.2 ± 0.7 kcal/mol

Reactant: CC(=O)[C@H](C)[C@H](N)CCF
Product: C[C@@H]1[C@@H](CCF)N[C@]1(C)O
Reaction energy: +12.4 ± 0.7 kcal/mol
Barrier: 52.3 ± 0.7 kcal/mol

Reactant: CC(=O)[C@H](C)[C@H](N)CCF
Product: C=C[C@@H](N)[C@@H](C)C(C)=O.F
Reaction energy: +13.8 ± 0.7 kcal/mol
Barrier: 62.5 ± 0.7 kcal/mol

Reactant: CC(=O)[C@H](C)[C@H](N)CCF
Product: C=C(O)[C@H](C)[C@H](N)CCF
Reaction energy: +10.7 ± 0.7 kcal/mol
Barrier: 69.9 ± 0.7 kcal/mol

Reactant: CC(=O)[C@H](C)[C@H](N)CCF
Product: C/C(O)=C(\C)C(N)CCF
Reaction energy: +8.5 ± 0.7 kcal/mol
Barrier: 72.7 ± 0.7 kcal/mol

Reactant: CC(=O)[C@H](C)[C@H](N)CCF
Product: C[C@@H]1[C@H](N)C[C@@H](F)[C@]1(C)O
Reaction energy: -6.1 ± 0.7 kcal/mol
Barrier: 82.5 ± 0.7 kcal/mol

Reactant: O=C(O)n1cccc1
Product: C1=CCN=C1.O=C=O
Reaction energy: +11.9 ± 0.6 kcal/mol
Barrier: 45.9 ± 0.6 kcal/mol

Reactant: O=C(O)n1cccc1
Product: O=C(O)C1C=CC=N1
Reaction energy: +20.4 ± 0.6 kcal/mol
Barrier: 53.0 ± 0.6 kcal/mol

Reactant: O=C(O)n1cccc1
Product: O=C=O.c1cc[nH]c1
Reaction energy: -2.9 ± 0.6 kcal/mol
Barrier: 54.3 ± 0.6 kcal/mol

Reactant: O=C(O)n1cccc1
Product: C1=CN=CC1.O=C=O
Reaction energy: +13.7 ± 0.6 kcal/mol
Barrier: 63.2 ± 0.6 kcal/mol

Reactant: O=C(O)n1cccc1
Product: OC1=NC=CC=CO1
Reaction energy: +42.2 ± 0.6 kcal/mol
Barrier: 96.6 ± 0.6 kcal/mol